Computed reactions, easiest found (gas phase, no zero-point energy; products apart; closed-shell steps only; from a machine-learned potential)

reaction, barrier, reaction energy (kJ/mol)
CC(O)(O)C(F)=C1CC1>>CC(=O)C(F)=C1CC1.O  186 ± 3  +25 ± 3
CC(O)(O)C(F)=C1CC1>>CC(=O)O.FC=C1CC1  309 ± 3  -2 ± 3
CC(O)(O)C(F)=C1CC1>>C.O=C(O)C(F)=C1CC1  344 ± 3  -9 ± 3
O=CONC1CO1>>O=CO/N=C/CO  179 ± 2  -75 ± 2
O=CONC1CO1>>N=C1CO1.O=CO  226 ± 2  -91 ± 2
O=CONC1CO1>>O=CO/N=C\CO  234 ± 2  -66 ± 2
O=CONC1CO1>>C1O[C@H]2ON[C@@H]1O2  278 ± 2  -43 ± 2
CCN1CC(C)O1>>C=NCC.CC=O  154 ± 9  -108 ± 2
NCN(S)C1=CCSC1>>C=N.S/N=C1/CCSC1  187 ± 3  +62 ± 3
NCN(S)C1=CCSC1>>C=N.S/N=C1\CCSC1  189 ± 3  +62 ± 3
NCN(S)C1=CCSC1>>C=N.SNC1=CCSC1  250 ± 3  +90 ± 3
NCN(S)C1=CCSC1>>C=C/C(=C\S)N(S)CN  272 ± 3  +78 ± 3
NCN(S)C1=CCSC1>>C=C(CC=S)N(S)CN  291 ± 3  +85 ± 3